Computed reactions, easiest found (gas phase, no zero-point energy; reactants and products apart; closed-shell steps only; from a machine-learned potential)

product, barrier, reaction energy (kJ/mol)

Reactions of C=C(F)C#CCSN
C=C=CC(=C)F.N=S	178 ± 2	+155 ± 9
C=C(F)C#CC=S.N	211 ± 2	+40 ± 2  (loss of ammonia)
C=C(F)/C=C1\CSN1	267 ± 2	-43 ± 2
CC(F)=C=C=CSN	290 ± 2	+19 ± 2  ([1,5] hydrogen shift)
FC1=C=CCSNC1	339 ± 3	+10 ± 2

---

Reactions of CC/N=N\CF
C=C.N=NCF	252 ± 2	+77 ± 2  (loss of ethylene)
C/C=N/N=C\F.[H][H]	254 ± 2	+58 ± 2  (loss of hydrogen)
C.C=N/N=C\F	332 ± 2	+17 ± 2  (loss of methane)

---

Reactions of C=C(/C=N/OC(=C)CS)OC
C=C(C#N)OC.CC(=O)CS	118 ± 4	-156 ± 3
C#CCS.C=C(CN=O)OC	324 ± 3	+210 ± 3
C#C/C=N/OC(=C)CS.CO	328 ± 3	+153 ± 3  (loss of methanol)
C#CCS.C=C(/C=N/O)OC	356 ± 3	+141 ± 3

---

Reactions of C=CC(CCl)(N=C)OC
C#N.C/C=C(\CCl)OC	176 ± 3	-5 ± 3  (loss of hydrogen cyanide)
C=N/C(=C/C)CCl.C=O	189 ± 3	+33 ± 3  (loss of formaldehyde)
C=N/C(=C\C)CCl.C=O	195 ± 3	+31 ± 3  (loss of formaldehyde)
C=C/C(CCl)=N/C.C=O	212 ± 3	+36 ± 3  (loss of formaldehyde)
CO[C@@]1(CCl)[C@H]2CCN21	222 ± 3	+59 ± 3
C=CC(Cl)(CN=C)OC	240 ± 3	-1 ± 3
C=C/C(=C\Cl)N=C.CO	257 ± 3	+59 ± 3  (loss of methanol)
C=C/C(=C/Cl)N=C.CO	261 ± 3	+59 ± 3  (loss of methanol)

---

Reactions of C/C=C\C=O.C=CP
CC(CC=O)CC=P	118 ± 2	-101 ± 2  (addition)
C=CC(C=O)CCP	144 ± 2	-90 ± 2  (addition)
C[C@H](C=C=O)[C@@H](C)P	175 ± 2	-98 ± 2  (addition)

---

Reactions of C=C=C(N)/C=C(\O)CC=C
C=CCC(=O)/C=C(/N)C=C	48 ± 3	-100 ± 3  ([1,5] hydrogen shift)
C=CC/C(O)=C/C(=N)C=C	224 ± 3	-99 ± 3  ([1,3] hydrogen shift)